Isomers by computed energy, kJ/mol (electronic energies, gas phase; best shapes found; machine-learned potential)

isomer,energy
C=C(C)/C=C(/CC)C(=N)OC,0
C=C/C=C(CC)\C(=N\C)OC,64 ± 3
C=C=C/C(CC)=C(\NC)OC,134 ± 3

---

isomer,energy
CC1(O)CCCC1,0
CCCCC(C)=O,7 ± 1
C[C@@H]1CCC[C@@H]1O,10 ± 1
C=C(O)CCCC,56 ± 1

---

isomer,energy
BrCC1C=CCC1,0
C=C/C(=C/C)CBr,55 ± 2
C=CC(C=C)CBr,84 ± 2
BrC[C@@H]1[C@H]2CC[C@@H]12,123 ± 2
BrC[C@H]1[C@H]2CC[C@@H]12,125 ± 2

---

isomer,energy
BC(=C)/C(F)=C(/C)[SiH3],0
BC1=C(F)C(C)([SiH3])C1,16 ± 2
B[C@@H]1C[C@@]2(C)[SiH2][C@@]12F,95 ± 2

---

isomer,energy
C=C[SiH](O)O,0
CCO[SiH]=O,102 ± 1
C[C@@H]1O[Si@@H]1O,128 ± 1
CC1[OH+][Si-]1O,246 ± 2
C[C@@H]1[OH+][Si@@H]1[O-],249 ± 2

---

isomer,energy
CC1C(=O)CC1=C=O,0
CC(=O)C1CC1=C=O,37 ± 1
C[C@@]12O[C@@H]1CC2=C=O,117 ± 1